Lowest calculated barriers found (gas phase, no zero-point energy; relative to separate molecules; products apart, ions in contact; closed-shell steps only)

Reactant: C=C(C(Cl)Cl)C1CC1
Product: C=C/C=C(\C)C(Cl)Cl
Barrier: 62 ± 2 kcal/mol
Reaction energy: -10 ± 1 kcal/mol

Reactant: C=C(C(Cl)Cl)C1CC1
Product: C=CCC(=C)C(Cl)Cl
Barrier: 64 ± 2 kcal/mol
Reaction energy: -5 ± 1 kcal/mol

Reactant: C=C(C(Cl)Cl)C1CC1
Product: C=C=C(Cl)C1CC1.Cl
Barrier: 81 ± 1 kcal/mol
Reaction energy: 28 ± 1 kcal/mol

---

Reactant: CCN1CC1(F)Cl
Product: CC/N=C(/F)CCl
Barrier: 51 ± 2 kcal/mol
Reaction energy: -20 ± 1 kcal/mol

Reactant: CCN1CC1(F)Cl
Product: CC/N=C(\F)CCl
Barrier: 53 ± 2 kcal/mol
Reaction energy: -23 ± 1 kcal/mol

Reactant: CCN1CC1(F)Cl
Product: C/C=N/C(C)(F)Cl
Barrier: 59 ± 2 kcal/mol
Reaction energy: -26 ± 1 kcal/mol

Reactant: CCN1CC1(F)Cl
Product: CC/N=C/C(F)Cl
Barrier: 67 ± 2 kcal/mol
Reaction energy: -15 ± 1 kcal/mol

Reactant: CCN1CC1(F)Cl
Product: CCN1C=C1Cl.F
Barrier: 67 ± 1 kcal/mol
Reaction energy: 56 ± 1 kcal/mol

Reactant: CCN1CC1(F)Cl
Product: CCN1C=C1F.Cl
Barrier: 69 ± 1 kcal/mol
Reaction energy: 63 ± 1 kcal/mol

Reactant: CCN1CC1(F)Cl
Product: CCF.ClC1=NC1
Barrier: 94 ± 1 kcal/mol
Reaction energy: 28 ± 1 kcal/mol

---

Reactant: CC(C)P[SiH3].CC=C=NC
Product: CC[C]N(C)P([SiH3])C(C)C
Barrier: 28 ± 1 kcal/mol
Reaction energy: 6 ± 1 kcal/mol

Reactant: CC(C)P[SiH3].CC=C=NC
Product: C/N=C/C(C)P([SiH3])C(C)C
Barrier: 37 ± 2 kcal/mol
Reaction energy: -34 ± 1 kcal/mol

---

Reactant: COC1([O-])C=CC(=O)C=C1Br
Product: COC1=CC(=O)C=CC1=O.[Br-]
Barrier: 10 ± 1 kcal/mol
Reaction energy: -32 ± 1 kcal/mol

---

Reactant: NC1CC=C1SCl
Product: C=C/C(=C/N)SCl
Barrier: 22 ± 1 kcal/mol
Reaction energy: -17 ± 1 kcal/mol

Reactant: NC1CC=C1SCl
Product: Cl.N=CCC=C=S
Barrier: 28 ± 1 kcal/mol
Reaction energy: 5 ± 1 kcal/mol

Reactant: NC1CC=C1SCl
Product: C=C/C(=C\N)SCl
Barrier: 36 ± 1 kcal/mol
Reaction energy: -16 ± 1 kcal/mol

Reactant: NC1CC=C1SCl
Product: Cl.NC1C=CC1=S
Barrier: 50 ± 1 kcal/mol
Reaction energy: 8 ± 1 kcal/mol

---

Reactant: C=N/C(CC)=N\C
Product: CCC1=NCN1C
Barrier: 51 ± 1 kcal/mol
Reaction energy: 6 ± 1 kcal/mol

Reactant: C=N/C(CC)=N\C
Product: C=C.CN=C=NC
Barrier: 59 ± 1 kcal/mol
Reaction energy: 24 ± 1 kcal/mol

Reactant: C=N/C(CC)=N\C
Product: C/N=C1\C(C)N1C
Barrier: 71 ± 1 kcal/mol
Reaction energy: 24 ± 1 kcal/mol

---

Reactant: C=C/C(CCC(=O)O)=[O+]\C(C)(C)C
Product: C=C/C(CCC(=O)O)=[O+]\CC(C)C
Barrier: 35 ± 1 kcal/mol
Reaction energy: 4 ± 1 kcal/mol

Reactant: C=C/C(CCC(=O)O)=[O+]\C(C)(C)C
Product: C=C/C(CC)=[O+]\C(C)(C)C.O=C=O
Barrier: 90 ± 1 kcal/mol
Reaction energy: 1 ± 1 kcal/mol

---

Reactant: C=NC(F)(NO)N(C)C
Product: C=N/C(=N\O)N(C)C.F
Barrier: 18 ± 1 kcal/mol
Reaction energy: 3 ± 1 kcal/mol

Reactant: C=NC(F)(NO)N(C)C
Product: C=N/C(=N/O)N(C)C.F
Barrier: 21 ± 1 kcal/mol
Reaction energy: 5 ± 1 kcal/mol

Reactant: C=NC(F)(NO)N(C)C
Product: C/N=C(\F)N(C)C.N=O
Barrier: 51 ± 1 kcal/mol
Reaction energy: 22 ± 1 kcal/mol

Reactant: C=NC(F)(NO)N(C)C
Product: CN(C)C1(F)NCON1
Barrier: 55 ± 1 kcal/mol
Reaction energy: -10 ± 1 kcal/mol

---

Reactant: FC(F)(F)OC1=CC1.[CH2-][S+](C)C
Product: C[S+](C)CC1C[C-]1OC(F)(F)F
Barrier: 16 ± 1 kcal/mol
Reaction energy: -18 ± 1 kcal/mol

Reactant: FC(F)(F)OC1=CC1.[CH2-][S+](C)C
Product: [CH2-]/C=C(/C[S+](C)C)OC(F)(F)F
Barrier: 44 ± 1 kcal/mol
Reaction energy: -25 ± 1 kcal/mol

---

Reactant: C=C(COC)SC=O
Product: COCC(=S)CC=O
Barrier: 42 ± 1 kcal/mol
Reaction energy: 2 ± 1 kcal/mol

Reactant: C=C(COC)SC=O
Product: C=C(C)SC=O.C=O
Barrier: 48 ± 1 kcal/mol
Reaction energy: 8 ± 1 kcal/mol

Reactant: C=C(COC)SC=O
Product: C#CCOC.OC=S
Barrier: 63 ± 1 kcal/mol
Reaction energy: 40 ± 1 kcal/mol

Reactant: C=C(COC)SC=O
Product: CO/C=C1\COCS1
Barrier: 68 ± 1 kcal/mol
Reaction energy: 6 ± 1 kcal/mol

Reactant: C=C(COC)SC=O
Product: C=C([S-])/C=[O+]/C.C=O
Barrier: 72 ± 1 kcal/mol
Reaction energy: 62 ± 1 kcal/mol

---

Reactant: C=C=NC(C)(C)N=C=CO
Product: CC(C)=N/C(=C\O)CC#N
Barrier: 13 ± 1 kcal/mol
Reaction energy: -49 ± 1 kcal/mol

Reactant: C=C=NC(C)(C)N=C=CO
Product: C=C(N=C(C)C)C(O)C#N
Barrier: 13 ± 1 kcal/mol
Reaction energy: -44 ± 1 kcal/mol

Reactant: C=C=NC(C)(C)N=C=CO
Product: C=C=NC(=C)C.N#CCO
Barrier: 34 ± 1 kcal/mol
Reaction energy: -7 ± 1 kcal/mol

Reactant: C=C=NC(C)(C)N=C=CO
Product: C=C(C)N=C=CO.CC#N
Barrier: 41 ± 1 kcal/mol
Reaction energy: -7 ± 1 kcal/mol

Reactant: C=C=NC(C)(C)N=C=CO
Product: C=C=NC(C)(C)/N=C/C=O
Barrier: 51 ± 1 kcal/mol
Reaction energy: -24 ± 1 kcal/mol

Reactant: C=C=NC(C)(C)N=C=CO
Product: C=C=N.CC(C)=NC#CO
Barrier: 59 ± 1 kcal/mol
Reaction energy: 28 ± 1 kcal/mol

---

Reactant: C#C[C@@H](C)O[C@H](F)Cl
Product: CC=C=CCl.O=CF
Barrier: 45 ± 1 kcal/mol
Reaction energy: -2 ± 1 kcal/mol

Reactant: C#C[C@@H](C)O[C@H](F)Cl
Product: C=C=CC.O=C(F)Cl
Barrier: 47 ± 1 kcal/mol
Reaction energy: -4 ± 1 kcal/mol

Reactant: C#C[C@@H](C)O[C@H](F)Cl
Product: CC=C=COC(F)Cl
Barrier: 68 ± 1 kcal/mol
Reaction energy: 0 ± 1 kcal/mol

Reactant: C#C[C@@H](C)O[C@H](F)Cl
Product: C[C@@H]1C=C1O[C@H](F)Cl
Barrier: 81 ± 2 kcal/mol
Reaction energy: 21 ± 1 kcal/mol